Easiest reactions found, calculated (gas phase, no zero-point energy; relative to separate molecules; products apart, ions in contact; closed-shell steps only)

reactant: C=C=C1CC(C)(S)O1
product: C=CC(=O)CC(C)=S
barrier: 155 ± 3 kJ/mol
reaction energy: -150 ± 2 kJ/mol

reactant: C=C=C1CC(C)(S)O1
product: C=C=C(O)CC(C)=S
barrier: 157 ± 2 kJ/mol
reaction energy: -44 ± 2 kJ/mol

reactant: C=C=C1CC(C)(S)O1
product: C=C(C)S.C=C=C=O
barrier: 185 ± 9 kJ/mol
reaction energy: +51 ± 2 kJ/mol

reactant: C=C=C1CC(C)(S)O1
product: C=C=C1C=C(C)O1.S
barrier: 264 ± 2 kJ/mol
reaction energy: +113 ± 2 kJ/mol

reactant: C=C=C1CC(C)(S)O1
product: C=C=C(C)OC(C)=S
barrier: 300 ± 2 kJ/mol
reaction energy: -52 ± 2 kJ/mol

reactant: PN1COCOC1
product: C=NCOCOP
barrier: 265 ± 2 kJ/mol
reaction energy: +43 ± 2 kJ/mol

reactant: PN1COCOC1
product: C1=NCOCO1.P
barrier: 317 ± 2 kJ/mol
reaction energy: +61 ± 2 kJ/mol

reactant: PN1COCOC1
product: [CH]OCN(P)CO
barrier: 325 ± 2 kJ/mol
reaction energy: +252 ± 2 kJ/mol

reactant: PN1COCOC1
product: C1OC2OCN1P2.[H][H]
barrier: 411 ± 2 kJ/mol
reaction energy: +119 ± 2 kJ/mol

reactant: PN1COCOC1
product: COCOCN=P
barrier: 459 ± 2 kJ/mol
reaction energy: +96 ± 2 kJ/mol

reactant: CBC/C=C/N.O=C=CCl
product: CBC[C@H]1C(=O)[C@H](Cl)[C@@H]1N
barrier: 22 ± 3 kJ/mol
reaction energy: -129 ± 3 kJ/mol

reactant: CBC/C=C/N.O=C=CCl
product: CB/C=C/C=[NH2+].[O-]/C=C/Cl
barrier: 140 ± 4 kJ/mol
reaction energy: +83 ± 9 kJ/mol

reactant: CBC/C=C/N.O=C=CCl
product: CB/C=C\C(N)C(=O)CCl
barrier: 142 ± 3 kJ/mol
reaction energy: -135 ± 3 kJ/mol

reactant: C=CC1(C)CN=C1C
product: C=C/C(C)=C(/C)N=C
barrier: 165 ± 2 kJ/mol
reaction energy: -7 ± 2 kJ/mol

reactant: C=CC1(C)CN=C1C
product: C=C=NC/C(C)=C/C
barrier: 255 ± 2 kJ/mol
reaction energy: +23 ± 2 kJ/mol

reactant: C=CC1(C)CN=C1C
product: C[C@H]1[C@@]2(C)C=N[C@@]12C
barrier: 286 ± 3 kJ/mol
reaction energy: +80 ± 2 kJ/mol

reactant: C=CC1(C)CN=C1C
product: C=CC1(C)CNC1=C
barrier: 316 ± 2 kJ/mol
reaction energy: +25 ± 2 kJ/mol

reactant: C/C=C(\C)N(C)C(O)F
product: C/C=C(\C)N(C)C=O.F
barrier: 85 ± 3 kJ/mol
reaction energy: -16 ± 3 kJ/mol

reactant: C/C=C(\C)N(C)C(O)F
product: C/C=C(\C)NC.O=CF
barrier: 155 ± 3 kJ/mol
reaction energy: +30 ± 3 kJ/mol

reactant: C/C=C(\C)N(C)C(O)F
product: CC/C(C)=N\C.O=CF
barrier: 172 ± 3 kJ/mol
reaction energy: +18 ± 3 kJ/mol

reactant: C/C=C(\C)N(C)C(O)F
product: [CH2-]/C(=C\C)[NH+](C)C(O)F
barrier: 311 ± 3 kJ/mol
reaction energy: +239 ± 3 kJ/mol

reactant: C#CC(=S)C(=O)C1(N)C=CP1
product: C#CC(=S)C(=O)/C(N)=C\C=P
barrier: 27 ± 3 kJ/mol
reaction energy: -24 ± 3 kJ/mol

reactant: C#CC(=S)C(=O)C1(N)C=CP1
product: O=C1C([S-])=C=C[NH2+]C12C=CP2
barrier: 128 ± 3 kJ/mol
reaction energy: +107 ± 3 kJ/mol

reactant: C#CC(=S)C(=O)C1(N)C=CP1
product: N[C@]12P[C@H]3SC(=C=C[C@H]31)C2=O
barrier: 149 ± 3 kJ/mol
reaction energy: +9 ± 3 kJ/mol

reactant: C#CC(=S)C(=O)C1(N)C=CP1
product: N[C@]12P[C@H]3C=C=C(S[C@H]31)C2=O
barrier: 155 ± 3 kJ/mol
reaction energy: -22 ± 3 kJ/mol

reactant: C#CC(=S)C(=O)C1(N)C=CP1
product: C#CC(=S)C(=[OH+])C1(N)C=C[P-]1
barrier: 189 ± 9 kJ/mol
reaction energy: +83 ± 9 kJ/mol

reactant: C#CC(=S)C(=O)C1(N)C=CP1
product: C#CC(=S)C(=O)[C@]1(N)[C@H]2CP21
barrier: 240 ± 9 kJ/mol
reaction energy: +1 ± 3 kJ/mol

reactant: C#CC(=S)C(=O)C1(N)C=CP1
product: C=C=C1SC2=CPC2(N)C1=O
barrier: 294 ± 3 kJ/mol
reaction energy: -67 ± 3 kJ/mol

reactant: O=NOS[C@H]1N[C@]1(Br)CS
product: O=NSC[C@@]1(Br)N[C@@H]1SO
barrier: 127 ± 3 kJ/mol
reaction energy: -43 ± 3 kJ/mol

reactant: O=NOS[C@H]1N[C@]1(Br)CS
product: [NH-]/C(=C/[S+](Br)ON=O)CS
barrier: 140 ± 3 kJ/mol
reaction energy: +76 ± 3 kJ/mol

reactant: O=NOS[C@H]1N[C@]1(Br)CS
product: Br.O=NOSC1N=C1CS
barrier: 162 ± 3 kJ/mol
reaction energy: +99 ± 3 kJ/mol

reactant: O=NOS[C@H]1N[C@]1(Br)CS
product: O=NO.S=C1NC1(Br)CS
barrier: 254 ± 3 kJ/mol
reaction energy: +26 ± 3 kJ/mol

reactant: CC#CC(=O)N=C(C)C
product: C=C(C)/N=C(\O)C#CC
barrier: 138 ± 3 kJ/mol
reaction energy: +39 ± 3 kJ/mol

reactant: CC#CC(=O)N=C(C)C
product: C=C(C)N1C(=O)/C1=C\C
barrier: 237 ± 3 kJ/mol
reaction energy: +86 ± 3 kJ/mol

reactant: CC#CC(=O)N=C(C)C
product: C=C=C=C(O)N=C(C)C
barrier: 251 ± 3 kJ/mol
reaction energy: +93 ± 3 kJ/mol

reactant: CC#CC(=O)N=C(C)C
product: C=C=C1C(=O)N1C(C)C
barrier: 282 ± 3 kJ/mol
reaction energy: +159 ± 3 kJ/mol